Computed reactant, transition state and product (electronic energies, gas phase; machine-learned potential, ±0.02 eV)

CN/C=C/C(O)O → CN/C=C/C=O.O (loss of water)

Start (Å)
C -2.106 -1.229 0.640
N -1.058 -0.680 1.468
C 0.074 -0.171 0.870
C 0.232 0.077 -0.439
C 1.472 0.710 -0.984
O 1.057 1.588 -2.008
O 2.235 1.383 -0.015
H -2.540 -0.441 0.026
H -1.744 -2.017 -0.029
H -2.889 -1.633 1.276
H -0.892 -1.164 2.330
H 0.873 0.070 1.559
H -0.529 -0.171 -1.165
H 2.161 -0.034 -1.393
H 1.853 1.947 -2.409
H 1.650 2.037 0.381

Saddle point (Å), 1.81 eV above the start
C -2.082 -1.476 0.499
N -1.132 -0.811 1.356
C -0.029 -0.208 0.878
C 0.335 -0.136 -0.426
C 1.544 0.561 -0.766
O 1.172 2.373 -1.154
O 2.349 1.021 0.170
H -2.500 -0.775 -0.224
H -1.611 -2.295 -0.047
H -2.888 -1.877 1.104
H -1.263 -0.848 2.347
H 0.619 0.249 1.614
H -0.254 -0.568 -1.221
H 1.964 0.341 -1.748
H 1.573 2.654 -1.984
H 2.052 2.067 -0.285

Product (Å), -0.20 eV from the start
C -1.728 -2.349 0.696
N -1.125 -1.313 1.497
C -0.397 -0.321 0.960
C -0.113 -0.161 -0.359
C 0.686 0.969 -0.772
O 2.472 3.480 -1.865
O 1.131 1.831 -0.022
H -2.433 -1.921 -0.019
H -0.968 -2.902 0.142
H -2.261 -3.038 1.344
H -1.261 -1.323 2.488
H -0.008 0.410 1.658
H -0.461 -0.847 -1.115
H 0.899 1.037 -1.850
H 3.353 3.696 -1.560
H 2.060 3.023 -1.116

Bond lengths, start to saddle to product (Å; atoms in order): C5–O6 1.41, 1.89, 3.27; O7–H16 0.96, 1.18, 1.87; O6–H16 2.50, 1.27, 0.97